Calculated reactions (gas phase, electronic energies; products apart; closed-shell steps only; from a machine-learned potential, ±0.9 kcal/mol)

FC(F)C[C:2]([O:1]COC(F)(F)F)=[NH:3]>>FC(F)(F)OC[OH:1].FC(F)C[C:2]#[N:3]
broken O1–C2, N3–H4; formed O1–H4
barrier 64 kcal/mol; reaction energy +8 kcal/mol

FC(F)[CH2:2]C(OCOC(F)(F)F)=[NH:1]>>FC(F)/[CH:2]=C(/OCOC(F)(F)F)[NH2:1]
broken C2–H3; formed N1–H3
barrier 71 kcal/mol; reaction energy +9 kcal/mol

FC(F)[CH2:2]C(OCOC(F)(F)F)=[NH:1]>>FC(F)/[CH:2]=C(\OCOC(F)(F)F)[NH2:1]
broken C2–H3; formed N1–H3
barrier 72 kcal/mol; reaction energy +12 kcal/mol

N=[C:3](CC(F)F)[O:2][CH2:1]OC(F)(F)F>>FC(F)(F)O[CH:1]=[O:2].N=[CH:3]CC(F)F
broken C1–H4, O2–C3; formed C3–H4
barrier 80 kcal/mol; reaction energy +9 kcal/mol

FC(F)[CH2:3][C:1](OCOC(F)(F)F)=[NH:2]>>FC(F)(F)OCO[C:1]#[N:2].FC(F)[CH3:3]
broken C1–C3, N2–H4; formed C3–H4
barrier 108 kcal/mol; reaction energy +25 kcal/mol